Computed reactant, transition state and product (electronic energies, gas phase; machine-learned potential, ±0.5 kcal/mol)

C=CN=N → C1=NNC1 (ring closure (ring of 4))

8
reactant, positions in Å
C -0.48 0.44 -0.87
C 0.28 0.68 0.20
N 1.09 -0.33 0.80
N 0.58 -1.43 1.03
H -1.04 1.24 -1.34
H -0.52 -0.54 -1.32
H 0.41 1.66 0.62
H -0.44 -1.42 0.78

8
transition state, 41 kcal/mol above the reactant
C -0.42 0.18 -0.74
C 0.46 0.75 0.24
N 0.99 -0.23 0.92
N 0.18 -1.29 0.63
H -1.33 0.66 -1.09
H 0.04 -0.52 -1.43
H 0.71 1.79 0.39
H -0.76 -1.04 0.97

8
product, 2 kcal/mol relative to the reactant
C -0.32 -0.01 -0.64
C 0.62 0.83 0.18
N 0.72 -0.02 1.15
N -0.06 -1.02 0.44
H -1.34 0.35 -0.67
H 0.01 -0.33 -1.63
H 1.12 1.77 0.08
H -0.87 -1.27 0.99

Changing bonds at start, saddle and product (Å; atoms numbered as listed): C1-N4 2.88, 2.10, 1.50


C=C1OC(=O)OCC1N → C=C(O)C1COC(=O)N1

16
reactant, positions in Å
C -1.20 -1.92 -0.57
C -0.53 -0.77 -0.48
O -0.40 0.01 -1.61
C 0.04 1.30 -1.56
O 0.34 1.86 -2.56
O 0.06 1.92 -0.37
C -0.30 1.23 0.82
C 0.12 -0.22 0.75
N 1.56 -0.30 0.59
H -1.29 -2.55 0.29
H -1.64 -2.22 -1.51
H -1.38 1.30 0.98
H 0.21 1.76 1.62
H -0.28 -0.75 1.62
H 1.87 -1.26 0.50
H 2.04 0.11 1.38

16
transition state, 37 kcal/mol above the reactant
C -1.91 -1.38 -0.71
C -0.73 -0.73 -0.71
O 0.11 -0.44 -1.66
C 1.66 0.78 -0.51
O 2.67 0.79 -1.11
O 0.86 1.79 -0.21
C -0.27 1.37 0.57
C -0.20 -0.16 0.60
N 1.28 -0.36 0.44
H -2.44 -1.54 0.22
H -2.35 -1.73 -1.63
H -0.19 1.83 1.55
H -1.18 1.69 0.07
H -0.56 -0.61 1.52
H 1.48 -1.21 -0.08
H 1.82 -0.29 1.30

16
product, -13 kcal/mol relative to the reactant
C -1.88 -1.67 0.11
C -0.83 -1.01 -0.38
O -0.47 -1.12 -1.69
C 1.98 1.15 0.18
O 3.14 1.40 0.24
O 0.99 2.08 0.16
C -0.27 1.42 0.02
C -0.02 -0.04 0.42
N 1.40 -0.11 0.10
H -2.15 -1.54 1.14
H -2.47 -2.32 -0.51
H -0.99 1.92 0.66
H -0.60 1.49 -1.02
H -0.21 -0.19 1.49
H 0.44 -0.79 -1.76
H 1.96 -0.86 0.48

Changing bonds at start, saddle and product (Å; atoms numbered as listed): O3-C4 1.36, 2.28, 3.82; N9-H15 1.01, 1.02, 2.20; O3-H15 3.35, 2.23, 0.97; C4-N9 3.09, 1.53, 1.39